Calculated reactions, lowest barriers found (gas phase, no zero-point energy; products apart; closed-shell steps only)

product, barrier, reaction energy (kcal/mol)

Start: O=C=C(F)N=O
O=C(F)C#[N+][O-]	29.3 ± 0.5	-27.5 ± 0.4
O=NOC#CF	56.8 ± 2.0	48.5 ± 0.4

---

Start: C=C1C[C@H](C)C[C@H](S)[C@@]1(C)N
C=C(C[C@H](C)CC=S)[C@H](C)N	69.9 ± 0.8	23.3 ± 0.8
C=C(/C=C/C)[C@](C)(N)[C@H](C)S	97.3 ± 2.1	22.5 ± 0.8
C=C(CC(C)CCS)C(C)=N	100.6 ± 0.8	17.9 ± 0.8

---

Start: C=C[C@](C)(O)[C@@H](Cl)C(=O)Cl
C=CC(C)=O.O/C(Cl)=C/Cl	35.4 ± 0.7	28.1 ± 0.7
C/C(O)=C\CO/C(Cl)=C\Cl	46.1 ± 0.7	23.9 ± 0.7
C=CC(C)(O)C(Cl)=C=O.Cl	48.2 ± 0.7	30.9 ± 0.7
C=CC(=C)O.O/C(Cl)=C\Cl	51.3 ± 0.8	35.1 ± 0.7
C=C=C(C)O.O/C(Cl)=C/Cl	66.4 ± 0.7	53.7 ± 0.7
C[C@H]1OC(Cl)=C(Cl)[C@@]1(C)O	69.3 ± 0.7	2.8 ± 0.7
C=CC(=C)C(Cl)C(=O)Cl.O	72.5 ± 0.7	13.1 ± 0.7
C.C=CC(=O)C(Cl)C(=O)Cl	91.6 ± 0.7	11.8 ± 0.7

---

Start: BS[C@H]1C(C)=C(C)C[C@H]1Cl
B=S.CC1=C[C@H](Cl)C[C@H]1C	35.8 ± 0.7	4.2 ± 0.7
BSC1C=CC(C)=C1C.Cl	56.7 ± 0.7	15.6 ± 0.7
CBS[C@H]1C=C(C)C[C@H]1Cl	92.6 ± 0.7	-6.9 ± 0.7